Easiest reactions found, calculated (gas phase, no zero-point energy; products apart; closed-shell steps only; machine-learned potential, ±2 kJ/mol)

Reactant: CNC(S)C(C)(C)O
Product: C[NH2+]C([S-])C(C)(C)O
Barrier: 102 kJ/mol
Reaction energy: 55 kJ/mol

Reactant: CNC(S)C(C)(C)O
Product: C/N=C/C(C)(C)O.S
Barrier: 140 kJ/mol
Reaction energy: 55 kJ/mol

Reactant: CNC(S)C(C)(C)O
Product: CNC(S)=C(C)C.O
Barrier: 297 kJ/mol
Reaction energy: 61 kJ/mol

Reactant: CNC(S)C(C)(C)O
Product: CC(C)=O.CNCS
Barrier: 354 kJ/mol
Reaction energy: 55 kJ/mol

Reactant: COC(=O)/C(Br)=C1\NC1O
Product: CO/C(O)=C(\Br)C1=NC1O
Barrier: 82 kJ/mol
Reaction energy: 41 kJ/mol

Reactant: COC(=O)/C(Br)=C1\NC1O
Product: COC(=O)/C(Br)=C(\N)C=O
Barrier: 84 kJ/mol
Reaction energy: -164 kJ/mol

Reactant: COC(=O)/C(Br)=C1\NC1O
Product: COC(=O)C(Br)C(=N)C=O
Barrier: 98 kJ/mol
Reaction energy: -129 kJ/mol

Reactant: COC(=O)/C(Br)=C1\NC1O
Product: COC(=O)/C(Br)=C1C=N/1.O
Barrier: 247 kJ/mol
Reaction energy: 96 kJ/mol

Reactant: C=CC(O)c1ccc(C)cc1
Product: C=C.Cc1ccc(C=O)cc1
Barrier: 360 kJ/mol
Reaction energy: 47 kJ/mol

Reactant: CCB(C)C(C)NO
Product: C=C.CBC(C)NO
Barrier: 148 kJ/mol
Reaction energy: 147 kJ/mol

Reactant: CCB(C)C(C)NO
Product: CCB(C)C(C)=N.O
Barrier: 214 kJ/mol
Reaction energy: -111 kJ/mol